Reactions found by calculation (gas phase, electronic energies; products apart)

reactant: CC#C[C:1]1([Br:2])N[NH:3]1
product: CC#C[C:1]1=[N:3]N1.[BrH:2]
bonds: broken C1–Br2, N3–H4; formed Br2–H4
reaction energy: 104 ± 2 kJ/mol
barrier: 159 ± 2 kJ/mol

reactant: CC#C[C:1]1([Br:2])[NH:3][NH:4]1
product: CC#C[C:1](=[NH:3])[NH:4][Br:2]
bonds: broken C1–Br2, N3–N4; formed Br2–N4
reaction energy: -90 ± 2 kJ/mol
barrier: 178 ± 9 kJ/mol

reactant: C[C:1]#C[C:2]1([Br:3])NN1
product: C[C:1](=C=[C:2]1NN1)[Br:3]
bonds: broken C2–Br3; formed C1–Br3
reaction energy: 38 ± 2 kJ/mol
barrier: 212 ± 2 kJ/mol

reactant: Br[C:2]1(C#C[CH3:1])N[NH:3]1
product: Br[C:2](=C=C=[CH2:1])N[NH2:3]
bonds: broken C1–H4, C2–N3; formed N3–H4
reaction energy: -5 ± 2 kJ/mol
barrier: 263 ± 2 kJ/mol